Calculated relative energies of isomers, kcal/mol (gas phase, no zero-point energy; best shapes found; ±0.6 kcal/mol)

CC(C)C1=CCC(=O)C1CN  0
CC(C)C1C=CC(O)=C1CN  6
CC(C)C1=CC=C(O)C1CN  6
CC(C)C1(CN)C=CC(O)=C1  12
CC(C)C1=CC(O)(CN)C=C1  13
CC(C)C1=C(CN)C(O)C=C1  13
CC(C)[C@@]12C=C[C@@H](O)[C@@H]1CN2  20

CN(C)C(=O)CCCC(=O)F  0
CN(C)C1(F)CCCC(=O)O1  9
CN(C)C(O)(F)CCC=C=O  39

OC1NSCC=CS1  0
OC1NSC=CCS1  1
C1C[C@@H]2ON[C@H](S1)S2  20
ONC1SC=CCS1  25
O/N=C\SC/C=C\S  29
O/N=C/SCCC=S  32

C[C@@H]1OC=C[C@]1(F)S  0
C=C(F)C(C)OC=S  7
C=C[C@]1(F)C[C@H](O)S1  8
C[C@@H]1O[C@H]2C[C@]1(F)S2  10
C=COC(C)C(F)=S  13

O[C@H](F)[C@@H]1C=CC(F)=C1  0
FC1=C[C@@H]2[C@@H](F)O[C@@H]2C1  9
F[C@H]1C=CO[C@H](F)C=C1  15
F[C@@H]1C=CO[C@H](F)C=C1  16
O=CC/C(F)=C\C=C\F  17

C=C(C=C=C=CC(C)=O)OC  0
CC(=O)C=C=C1[C@@H]2CO[C@]12C  20
COC1(C)C=C1C#CC(C)=O  30
COC1=CC1=C=C(C)C(C)=O  31